[4+2] cycloaddition: 6 computed examples (gas phase, electronic energies; relative to separate molecules; from a machine-learned potential)

(reaction energy, barrier; kcal/mol)
CC([SiH3])C#N.CS/N=C/N=O → CSN1C=NOC(C(C)[SiH3])=N1: -14.7 ± 2.1, 28.5 ± 2.1
C#N.CC(Br)c1ccco1 → C[C@H](Br)[C@@]12C=C[C@@H](N=C1)O2: +13.2 ± 0.7, 33.2 ± 0.7
CC(Br)c1ccc(C(F)(F)F)cc1.c1ccoc1 → C[C@H](Br)C1=C[C@@H]2C(C(F)(F)F)=C[C@H]1[C@H]1C=CO[C@H]12: +9.7 ± 1.3, 38.2 ± 1.3
BrCCc1cccs1.C#N → BrCC[C@]12C=C[C@H](C=N1)S2: +17.8 ± 0.7, 40.6 ± 0.7
C=CC=C.NC(=O)CCBr → NC1(CCBr)CC=CCO1: -7.0 ± 0.7, 41.9 ± 0.7
BrCCc1ccccc1.C=C/C=C\OC → CO[C@H]1C=CC[C@H]2C(CCBr)=CC=C[C@H]21: -6.1 ± 1.1, 44.1 ± 1.2